Easiest reactions found, calculated (gas phase, electronic energies; reactants and products apart)

Reactant: CC(C)=C=C(Cl)C(C)CBr
Product: C=C(C)C#CC(C)CBr.Cl
Barrier: 49 ± 1 kcal/mol
Reaction energy: 18 ± 1 kcal/mol

Reactant: CC(C)=C=C(Cl)C(C)CBr
Product: Br.C=C(C)C(Cl)=C=C(C)C
Barrier: 59 ± 1 kcal/mol
Reaction energy: 18 ± 1 kcal/mol

Reactant: CC(C)=C=C(Cl)C(C)CBr
Product: C/C=C/Br.CC(C)C#CCl
Barrier: 67 ± 1 kcal/mol
Reaction energy: 37 ± 1 kcal/mol

Reactant: CC(C)=C=C(Cl)C(C)CBr
Product: CCC(Br)C(Cl)=C=C(C)C
Barrier: 68 ± 1 kcal/mol
Reaction energy: 1 ± 1 kcal/mol

Reactant: CC(C)=C=C(Cl)C(C)CBr
Product: CC1(C)C=C(Cl)C(CBr)C1
Barrier: 103 ± 1 kcal/mol
Reaction energy: -27 ± 1 kcal/mol

Reactant: CC(C)=C=C(Cl)C(C)CBr
Product: C[C@@H]1C(Cl)=CC(C)(C)[C@H]1Br
Barrier: 107 ± 1 kcal/mol
Reaction energy: -29 ± 1 kcal/mol

---

Reactant: C[C@@]1(F)C[C@@H]1N.N=C(N)CCS
Product: CC(F)CC=N.N=C(N)CCS
Barrier: 45 ± 1 kcal/mol
Reaction energy: -15 ± 1 kcal/mol

---

Reactant: CCN(N)C(C)(F)NOC
Product: CCN(N)/C(C)=N\OC.F
Barrier: 24 ± 1 kcal/mol
Reaction energy: 6 ± 1 kcal/mol

Reactant: CCN(N)C(C)(F)NOC
Product: CCN(N)/C(C)=N/OC.F
Barrier: 26 ± 1 kcal/mol
Reaction energy: 2 ± 1 kcal/mol

---

Reactant: COC(=N)O.C[SiH2]C#N
Product: COC(=O)NC(=N)[SiH2]C
Barrier: 23 ± 1 kcal/mol
Reaction energy: -16 ± 1 kcal/mol

Reactant: COC(=N)O.C[SiH2]C#N
Product: COC(N)=O.C[SiH2]C#N
Barrier: 34 ± 1 kcal/mol
Reaction energy: -18 ± 1 kcal/mol

Reactant: COC(=N)O.C[SiH2]C#N
Product: C.CO/C(O)=N/[SiH2]C#N
Barrier: 47 ± 1 kcal/mol
Reaction energy: -13 ± 1 kcal/mol

Reactant: COC(=N)O.C[SiH2]C#N
Product: COC(=N)OC(=N)[SiH2]C
Barrier: 53 ± 1 kcal/mol
Reaction energy: 8 ± 1 kcal/mol

Reactant: COC(=N)O.C[SiH2]C#N
Product: CO/C(O)=N/C(=N)[SiH2]C
Barrier: 65 ± 1 kcal/mol
Reaction energy: -6 ± 1 kcal/mol

---

Reactant: CP(CN)CBr.ClC1=CC=C=C1
Product: CP(CN)[C@@H](Br)[C@@H]1C=CC(Cl)=C1
Barrier: 2 ± 2 kcal/mol
Reaction energy: -92 ± 2 kcal/mol

Reactant: CP(CN)CBr.ClC1=CC=C=C1
Product: CP(CBr)C[NH2+]c1ccc(Cl)[cH-]1
Barrier: 7 ± 2 kcal/mol
Reaction energy: -61 ± 2 kcal/mol

Reactant: CP(CN)CBr.ClC1=CC=C=C1
Product: CP(CBr)C[NH2+]C1[C-]=CC=C1Cl
Barrier: 9 ± 2 kcal/mol
Reaction energy: -18 ± 2 kcal/mol

Reactant: CP(CN)CBr.ClC1=CC=C=C1
Product: NCP(CBr)CC1C=CC=C1Cl
Barrier: 42 ± 2 kcal/mol
Reaction energy: -90 ± 2 kcal/mol

---

Reactant: O=C=C(F)CN1OS1
Product: O=C=C(F)CN=S=O
Barrier: 20 ± 2 kcal/mol
Reaction energy: -64 ± 1 kcal/mol

Reactant: O=C=C(F)CN1OS1
Product: O=C=C(F)C[N+](=O)[S-]
Barrier: 25 ± 2 kcal/mol
Reaction energy: -27 ± 1 kcal/mol

---

Reactant: C/C=C(/C)N1SC1=O
Product: C/C=C(/C)N=S.[C-]#[O+]
Barrier: 30 ± 1 kcal/mol
Reaction energy: 7 ± 2 kcal/mol

Reactant: C/C=C(/C)N1SC1=O
Product: C/C=C(/C)C(=O)N=S
Barrier: 43 ± 1 kcal/mol
Reaction energy: 6 ± 2 kcal/mol

Reactant: C/C=C(/C)N1SC1=O
Product: CC1=CCC(=O)N1S
Barrier: 50 ± 1 kcal/mol
Reaction energy: -33 ± 1 kcal/mol

---

Reactant: Cl[C@@H]1C[C@@H]2CN1O2
Product: C=NC(Cl)CC=O
Barrier: 30 ± 2 kcal/mol
Reaction energy: -44 ± 1 kcal/mol

Reactant: Cl[C@@H]1C[C@@H]2CN1O2
Product: O[C@H]1C=N[C@H](Cl)C1
Barrier: 81 ± 1 kcal/mol
Reaction energy: -53 ± 1 kcal/mol

---

Reactant: C[C@@H]1CC[C@@H](O)S1
Product: CC(S)CCC=O
Barrier: 47 ± 1 kcal/mol
Reaction energy: 11 ± 1 kcal/mol

Reactant: C[C@@H]1CC[C@@H](O)S1
Product: CC1CC=CS1.O
Barrier: 67 ± 1 kcal/mol
Reaction energy: 13 ± 1 kcal/mol

Reactant: C[C@@H]1CC[C@@H](O)S1
Product: C=CCCC(O)S
Barrier: 72 ± 1 kcal/mol
Reaction energy: 21 ± 1 kcal/mol

Reactant: C[C@@H]1CC[C@@H](O)S1
Product: CC(S)C/C=C\O
Barrier: 73 ± 2 kcal/mol
Reaction energy: 17 ± 1 kcal/mol

Reactant: C[C@@H]1CC[C@@H](O)S1
Product: C/C=C/CC(O)S
Barrier: 75 ± 1 kcal/mol
Reaction energy: 19 ± 1 kcal/mol

Reactant: C[C@@H]1CC[C@@H](O)S1
Product: CC1CCC(=O)S1.[H][H]
Barrier: 91 ± 1 kcal/mol
Reaction energy: 14 ± 1 kcal/mol

Reactant: C[C@@H]1CC[C@@H](O)S1
Product: OC1CCCCS1
Barrier: 99 ± 1 kcal/mol
Reaction energy: 2 ± 1 kcal/mol

---

Reactant: CS[C@@H](C)[C@@H](O)C=N
Product: CS[C@@H](C)[C@H]1O[C@@H]1N
Barrier: 44 ± 1 kcal/mol
Reaction energy: 14 ± 1 kcal/mol

Reactant: CS[C@@H](C)[C@@H](O)C=N
Product: C=CSC.N/C=C\O
Barrier: 56 ± 1 kcal/mol
Reaction energy: 27 ± 1 kcal/mol

Reactant: CS[C@@H](C)[C@@H](O)C=N
Product: CS/C(C)=C/C=N.O
Barrier: 72 ± 1 kcal/mol
Reaction energy: 10 ± 1 kcal/mol

Reactant: CS[C@@H](C)[C@@H](O)C=N
Product: C=CC(O)C=N.CS
Barrier: 74 ± 1 kcal/mol
Reaction energy: 26 ± 1 kcal/mol

Reactant: CS[C@@H](C)[C@@H](O)C=N
Product: CSC(C)C=C=N.O
Barrier: 84 ± 1 kcal/mol
Reaction energy: 21 ± 1 kcal/mol

Reactant: CS[C@@H](C)[C@@H](O)C=N
Product: C=N.CSC(C)C=O
Barrier: 106 ± 1 kcal/mol
Reaction energy: 20 ± 1 kcal/mol

---

Reactant: O=C1C(=S)C1C=S
Product: O=C1S/C1=C\C=S
Barrier: 1 ± 1 kcal/mol
Reaction energy: -34 ± 1 kcal/mol

Reactant: O=C1C(=S)C1C=S
Product: O=C(C#[S+])/C=C/[S-]
Barrier: 6 ± 1 kcal/mol
Reaction energy: -8 ± 2 kcal/mol

Reactant: O=C1C(=S)C1C=S
Product: O=C(C#[S+])/C=C\[S-]
Barrier: 8 ± 1 kcal/mol
Reaction energy: -4 ± 2 kcal/mol

---

Reactant: CCC(N)CBr.N=C([SiH3])CO
Product: CC[C@@H](CBr)N[C@@](N)([SiH3])CO
Barrier: 44 ± 1 kcal/mol
Reaction energy: -10 ± 1 kcal/mol